Computed reactions, easiest found (electronic energies, gas phase; reactants and products apart; closed-shell steps only; machine-learned potential)

NCCNP.O=CC(O)O
1. NCCN(P)C(O)C(O)O; Ea = 1.13 ± 0.03 eV   reaction energy -0.76 ± 0.03 eV
2. NCCNPC(O)C(O)O; Ea = 1.45 ± 0.03 eV   reaction energy -1.04 ± 0.03 eV
3. NCCNPCO.O=CO; Ea = 2.18 ± 0.03 eV   reaction energy -0.65 ± 0.03 eV
4. NCCNPOC(O)C=O.[H][H]; Ea = 2.62 ± 0.03 eV   reaction energy -0.19 ± 0.03 eV

* * *

CC#CCO[SiH2]O
1. C=C=CC.O=[SiH]O; Ea = 2.10 ± 0.02 eV   reaction energy 0.82 ± 0.02 eV
2. CC1=CCO[SiH]1O; Ea = 2.39 ± 0.02 eV   reaction energy -1.73 ± 0.02 eV
3. C/C=C1\CO[SiH2]O1; Ea = 2.75 ± 0.02 eV   reaction energy -0.73 ± 0.02 eV
4. C=C=C(C)O[SiH2]O; Ea = 3.05 ± 0.02 eV   reaction energy -0.12 ± 0.02 eV
5. CC1=CCO[SiH2]O1; Ea = 3.33 ± 0.02 eV   reaction energy -1.01 ± 0.02 eV

* * *

CC([SiH3])=C=C=CC(C)O
1. CC([SiH3])=C=C[C@H]1O[C@@H]1C; Ea = 2.46 ± 0.03 eV   reaction energy 0.10 ± 0.03 eV
2. C#C/C=C(\C)[SiH3].C=CO; Ea = 2.50 ± 0.03 eV   reaction energy 0.78 ± 0.03 eV
3. CC=C=C=C=C(C)[SiH3].O; Ea = 3.15 ± 0.03 eV   reaction energy 0.86 ± 0.03 eV
4. C[C@H]([SiH3])C#C[C@@H]1C[C@@H]1O; Ea = 3.49 ± 0.03 eV   reaction energy 0.20 ± 0.03 eV
5. C=C=C=C(C)[SiH3].CC=O; Ea = 3.65 ± 0.03 eV   reaction energy 0.69 ± 0.03 eV
6. C[C@H]1C=C=C([C@H](C)[SiH3])O1; Ea = 3.82 ± 0.03 eV   reaction energy 0.70 ± 0.03 eV

* * *

CC(C)(Cl)NCCN=O
1. C=NC(C)(C)Cl.C=NO; Ea = 1.69 ± 0.03 eV   reaction energy 0.38 ± 0.03 eV
2. CC(C)(Cl)N1CC[NH+]1[O-]; Ea = 2.02 ± 0.09 eV   reaction energy 1.27 ± 0.03 eV
3. C=CN=O.CC(C)(N)Cl; Ea = 2.48 ± 0.03 eV   reaction energy 0.67 ± 0.03 eV
4. CC(C)(Cl)NC/C=N/O; Ea = 2.92 ± 0.03 eV   reaction energy -0.60 ± 0.03 eV

* * *

BrC1=CCS1.C=NOC(=C)C
1. C=NOC(=C)C[C@H]1CS[C@@H]1Br; Ea = 1.37 ± 0.03 eV   reaction energy -1.17 ± 0.03 eV
2. C=NOC(=C)CC1(Br)CCS1; Ea = 1.52 ± 0.03 eV   reaction energy -1.19 ± 0.03 eV
3. C=NOC(C)(C)C1(Br)C=CS1; Ea = 1.77 ± 0.04 eV   reaction energy -1.04 ± 0.03 eV

* * *

CC(C)(CN)C(=O)F
1. C=N.CC(C)=C(O)F; Ea = 2.28 ± 0.02 eV   reaction energy 2.02 ± 0.02 eV
2. CC1(C)CNC1(O)F; Ea = 2.41 ± 0.03 eV   reaction energy 0.81 ± 0.02 eV
3. CC1(C)C(=O)C1N.F; Ea = 3.64 ± 0.02 eV   reaction energy 2.24 ± 0.02 eV
4. CC(C)(F)CN.[C-]#[O+]; Ea = 3.85 ± 0.02 eV   reaction energy 0.65 ± 0.02 eV
5. CC(C)=CN.O[C]F; Ea = 3.88 ± 0.02 eV   reaction energy 3.08 ± 0.02 eV
6. C=N.CC(C)C(=O)F; Ea = 4.35 ± 0.03 eV   reaction energy 1.02 ± 0.02 eV

* * *

CC1(C)C=C1N=C=C=O
1. CC(C)=CC#[N+]C#C[O-]; Ea = 0.46 ± 0.03 eV   reaction energy -1.76 ± 0.03 eV
2. C=C(C)C=C=NC=C=O; Ea = 0.67 ± 0.03 eV   reaction energy -2.19 ± 0.03 eV
3. CC(C)=C=CC(=O)C#N; Ea = 0.99 ± 0.03 eV   reaction energy -3.14 ± 0.03 eV

* * *

C=C(Br)/C=C(/C)CC
1. C/C=C(C)/C=C(\C)Br; Ea = 1.57 ± 0.02 eV   reaction energy -0.10 ± 0.02 eV
2. CCC1(C)C=C(Br)C1; Ea = 1.85 ± 0.02 eV   reaction energy 0.28 ± 0.02 eV
3. Br.C=C=C/C(C)=C/C; Ea = 1.93 ± 0.03 eV   reaction energy 1.20 ± 0.03 eV
4. Br.C=C=CC(=C)CC; Ea = 2.32 ± 0.02 eV   reaction energy 1.27 ± 0.03 eV
5. C/C(Br)=C\C1(C)CC1; Ea = 2.54 ± 0.09 eV   reaction energy 0.27 ± 0.02 eV
6. C=C(C)/C=C(/Br)CC; Ea = 3.09 ± 0.02 eV   reaction energy -0.05 ± 0.02 eV

* * *

C[C@H]1OO[C@H]1C.NC1=NOS1
1. C[C@@H](OSC(=[NH2+])N=O)[C@H](C)[O-]; Ea = 0.24 ± 0.04 eV   reaction energy -1.39 ± 0.09 eV

* * *

CSN(C)C1=NC1=O
1. CSN(C)C#N.[C-]#[O+]; Ea = 0.86 ± 0.02 eV   reaction energy -0.68 ± 0.02 eV
2. CS/N=C1\C(=O)N1C; Ea = 3.19 ± 0.09 eV   reaction energy 0.40 ± 0.02 eV

* * *

CC(N)C1=NN1.OC1=CC1CF
1. C[C@H](N)C1([C@@H]2C(=O)[C@H]2CF)NN1; Ea = 0.52 ± 0.04 eV   reaction energy -2.49 ± 0.04 eV
2. C[C@H](N)C1(OC2=C[C@@H]2CF)NN1; Ea = 1.46 ± 0.04 eV   reaction energy -1.31 ± 0.04 eV
3. C[C@H](N)[C@@H]1NN1[C@@H]1C(=O)[C@H]1CF; Ea = 1.46 ± 0.04 eV   reaction energy -1.99 ± 0.04 eV

* * *

CO/C=N/OCC(N)=S
1. CO/C=N/OCC(=N)S; Ea = 1.73 ± 0.03 eV   reaction energy 0.54 ± 0.03 eV
2. COC1NOCC(=N)S1; Ea = 1.79 ± 0.03 eV   reaction energy 0.54 ± 0.03 eV
3. CO/C=N/O/C=C(\N)S; Ea = 2.53 ± 0.03 eV   reaction energy 0.68 ± 0.03 eV